Easiest reactions found, calculated (gas phase, electronic energies; relative to separate molecules; products apart, ions in contact; closed-shell steps only; machine-learned potential)

product, barrier, reaction energy (kJ/mol)

From CC(C)[C@H](F)C[C@H](C)O
C/C=C/C(F)C(C)C.O	290 ± 3	58 ± 3  (loss of water)
C.CC(C)C(F)CC=O	378 ± 3	56 ± 3  (loss of methane)

* * *

From NC/C(F)=C/C1CCO1
C=C/C=C(\F)CN.C=O	225 ± 9	33 ± 3  (retro-[2+2] cycloaddition)
NCC1(F)C=CCCO1	229 ± 9	-131 ± 3  ([1,3] shift of a group)
C=C.NC/C(F)=C/C=O	263 ± 3	17 ± 3  (retro-[2+2] cycloaddition)
N/C=C(F)/C=C\CCO	291 ± 3	-63 ± 3
NC/C(F)=C/C=C/CO	383 ± 3	-54 ± 3

* * *

From COCN(C)CO
C=O.CNCOC	179 ± 2	89 ± 2  (loss of formaldehyde)
C=NCO.COC	399 ± 2	104 ± 2
C=NC.COCO	424 ± 2	79 ± 2
CCN(CO)CO	502 ± 9	-28 ± 2

* * *

From CC(=O)CC(C)OCCN
CC(=O)NCCOC(C)C	307 ± 3	-61 ± 3
C=CCC(C)=O.NCCO	313 ± 3	79 ± 3
CCCC(C)=O.N=CCO	377 ± 3	45 ± 3
C.CC(C=C=O)OCCN	388 ± 3	116 ± 3  (loss of methane)
C=C=O.CC(C)OCCN	394 ± 3	124 ± 3  (loss of ketene)

* * *

From C/N=C(\O)C=S.F[C@H]1C[C@]1(F)Cl
CN/C(O)=C\S[C@@H]1[C@H](F)[C@@]1(F)Cl	170 ± 4	-36 ± 4  (addition)
CN/C(O)=C\S[C@]1(F)C[C@]1(F)Cl	182 ± 4	-48 ± 4  (addition)
C/N=C(\O)[CH-][SH+]C1C(F)C1(F)Cl	252 ± 4	136 ± 4  (addition)
CN(/C(O)=C\S)[C@H]1[C@H](F)[C@@]1(F)Cl	258 ± 9	-7 ± 4  (addition)

* * *

From C=C[C@H](C)[C@](C)(N)O
C=CC(C)C(C)=O.N	169 ± 2	33 ± 2  (loss of ammonia)
C=CC(C)C(C)=N.O	225 ± 2	53 ± 2  (loss of water)
C=CC(C)C(=C)N.O	228 ± 2	67 ± 2  (loss of water)
C=C/C(C)=C(/C)N.O	240 ± 2	51 ± 2  (loss of water)
C/C=C/C.C=C(N)O	270 ± 2	87 ± 2

* * *

From C/C=C(/O)C#N.CC#CCO
C/C=C(\C#N)O/C(C)=C/CO	191 ± 3	-119 ± 3  (addition)
C/C=C/O.CC(=C=CO)C#N	279 ± 3	-4 ± 3
C#N.C=C=C(CO)/C(O)=C\C	317 ± 3	16 ± 3

* * *

From CC1=NC(C)CS1
C=C=NC(C)CS	291 ± 2	149 ± 2
C=C1NC(C)CS1	298 ± 2	51 ± 2  ([1,3] hydrogen shift)
C=CCSC(C)=N	303 ± 2	90 ± 2
CC1=[NH+][C-](C)CS1	322 ± 2	185 ± 2  ([1,2] hydrogen shift)
CC#[N+]C(C)C[S-]	330 ± 9	304 ± 9  (ring opening)
CC/C=N\C(C)=S	335 ± 2	81 ± 2
CC(=S)N=C(C)C	339 ± 2	56 ± 2
C=C(C)NC(C)=S	378 ± 2	56 ± 2

* * *

From C[C@H](F)[C@@]1(O)C[C@@]1(C)N
CC(F)C(=O)C(C)(C)N	299 ± 3	-71 ± 3
C[C@H](F)[C@@]1(O)[CH-][C@@]1(C)[NH3+]	309 ± 3	269 ± 3  ([1,3] hydrogen shift)
C[C@@H](N)CC(=O)[C@H](C)F	312 ± 3	-70 ± 3
C/C(F)=C1\CC1(C)N.O	362 ± 3	103 ± 3  (loss of water)

* * *

From CO/C(C)=N/OF
C=C(N=O)OC.F	67 ± 9	-174 ± 2  (loss of hydrogen fluoride)

* * *

From C=NCN(C#CO)O/C=C/O
C=NCN=C=C(O)C(O)C=O	25 ± 3	-294 ± 3  ([3,3] sigmatropic shift)

* * *

From N=C(CN)NO.OC1=NN=CC1
NCC(N)(NO)n1ccc(O)n1	51 ± 4	-132 ± 4  (addition)
N=C(CN)N[O-].OC1=[N+]=NCC1	132 ± 4	114 ± 4  (hydrogen transfer between molecules)
N=C(CN)N[O-].OC1CC=[N+]=N1	172 ± 4	156 ± 4  (hydrogen transfer between molecules)